Easiest reactions found, calculated (gas phase, no zero-point energy; reactants and products apart; closed-shell steps only)

Start: CN.Clc1ccccn1
1. CNC1C=CCC(Cl)=N1; reaction energy 33 ± 3 kJ/mol, barrier 179 ± 3 kJ/mol
2. CNC1(Cl)C=CCC=N1; reaction energy 33 ± 3 kJ/mol, barrier 183 ± 3 kJ/mol
3. CNC1(Cl)CC=CC=N1; reaction energy 23 ± 3 kJ/mol, barrier 244 ± 3 kJ/mol
4. CNC1C=C(Cl)N=CC1; reaction energy 63 ± 3 kJ/mol, barrier 248 ± 3 kJ/mol
5. NCC1(Cl)C=CCC=N1; reaction energy 20 ± 3 kJ/mol, barrier 260 ± 3 kJ/mol
6. NCC1C=CCC(Cl)=N1; reaction energy 10 ± 3 kJ/mol, barrier 270 ± 3 kJ/mol
7. NC[C@H]1C=C[C@H](Cl)N=C1; reaction energy 41 ± 3 kJ/mol, barrier 274 ± 3 kJ/mol
8. CNC1C=NC(Cl)=CC1; reaction energy 68 ± 3 kJ/mol, barrier 280 ± 3 kJ/mol

---

Start: BC.CP(C)c1ccccn1
1. CBC1(P(C)C)CC=CC=N1; reaction energy -2 ± 3 kJ/mol, barrier 79 ± 3 kJ/mol
2. CB[C@H]1C=C[C@H](P(C)C)N=C1; reaction energy -7 ± 3 kJ/mol, barrier 128 ± 3 kJ/mol
3. CBC1(P(C)C)C=CCC=N1; reaction energy -13 ± 3 kJ/mol, barrier 158 ± 3 kJ/mol
4. BCC1C=CCN=C1P(C)C; reaction energy 54 ± 3 kJ/mol, barrier 227 ± 3 kJ/mol
5. BCC1C=CCC(P(C)C)=N1; reaction energy 40 ± 3 kJ/mol, barrier 233 ± 3 kJ/mol

---

Start: BC.CSc1ccccn1
1. CB[C@H]1C=C[C@H](SC)N=C1; reaction energy 9 ± 3 kJ/mol, barrier 125 ± 3 kJ/mol
2. BCC1C=CCN=C1SC; reaction energy 37 ± 3 kJ/mol, barrier 221 ± 3 kJ/mol
3. CBC1C=CNC(SC)=C1; reaction energy -4 ± 3 kJ/mol, barrier 241 ± 3 kJ/mol

---

Start: BC.C[Si](C)(C)c1ccccn1
1. CBC1C=CCN=C1[Si](C)(C)C; reaction energy -7 ± 4 kJ/mol, barrier 127 ± 4 kJ/mol
2. CB[C@H]1C=C[C@H]([Si](C)(C)C)N=C1; reaction energy -5 ± 4 kJ/mol, barrier 129 ± 4 kJ/mol
3. B[C@]1([Si](C)(C)C)N=CC=C[C@@H]1C; reaction energy 34 ± 4 kJ/mol, barrier 182 ± 4 kJ/mol
4. CBC1C=CNC([Si](C)(C)C)=C1; reaction energy -23 ± 4 kJ/mol, barrier 225 ± 4 kJ/mol
5. BC[C@H]1C=CC=N[C@@H]1[Si](C)(C)C; reaction energy 50 ± 4 kJ/mol, barrier 292 ± 9 kJ/mol

---

Start: BC.CC#Cc1ccccn1
1. CB/C(C)=C/c1ccccn1; reaction energy -203 ± 3 kJ/mol, barrier -2 ± 3 kJ/mol
2. CBC1C=CCC(C#CC)=N1; reaction energy -10 ± 3 kJ/mol, barrier 153 ± 3 kJ/mol
3. CB/C(C)=C1/C2=NC=CCC21; reaction energy 93 ± 3 kJ/mol, barrier 276 ± 4 kJ/mol

---

Start: BC.FCc1ccccn1
1. CBC1C=NC(CF)=CC1; reaction energy -3 ± 3 kJ/mol, barrier 59 ± 3 kJ/mol
2. CBC1C=CCN=C1CF; reaction energy -12 ± 3 kJ/mol, barrier 131 ± 3 kJ/mol
3. CBC1C=CCC(CF)=N1; reaction energy -9 ± 3 kJ/mol, barrier 156 ± 3 kJ/mol
4. CBC1(CF)C=CCC=N1; reaction energy -2 ± 3 kJ/mol, barrier 160 ± 3 kJ/mol
5. BCC1(CF)C=CCC=N1; reaction energy 42 ± 3 kJ/mol, barrier 237 ± 3 kJ/mol

---

Start: BC.ClCc1ccccn1
1. CBC1C=CCN=C1CCl; reaction energy -21 ± 3 kJ/mol, barrier 125 ± 3 kJ/mol
2. CBCc1ccccn1.Cl; reaction energy -77 ± 3 kJ/mol, barrier 161 ± 3 kJ/mol
3. BCC1C=CCC(CCl)=N1; reaction energy 36 ± 3 kJ/mol, barrier 224 ± 3 kJ/mol
4. BCC1C=CNC(CCl)=C1; reaction energy 32 ± 3 kJ/mol, barrier 233 ± 9 kJ/mol
5. BCC1C=CCN=C1CCl; reaction energy 39 ± 3 kJ/mol, barrier 237 ± 3 kJ/mol

---

Start: BC.N#Cc1ccc(-c2ccccn2)cc1
1. CBC1(c2ccc(C#N)cc2)C=CCC=N1; reaction energy 12 ± 5 kJ/mol, barrier 154 ± 5 kJ/mol
2. CBC1C=CC=N/C1=C1\C=CC(C#N)=CC1; reaction energy 96 ± 5 kJ/mol, barrier 159 ± 5 kJ/mol

---

Start: C=P(C)(C)C.CC(=O)c1ccccn1
1. C=C(OP(C)(C)(C)C)c1ccccn1; reaction energy -58 ± 4 kJ/mol, barrier 45 ± 4 kJ/mol

---

Start: FCc1ccccn1.O=[N+]([O-])O
1. O=[N+]([O-])OC1(CF)C=CC=CN1; reaction energy 45 ± 4 kJ/mol, barrier 53 ± 4 kJ/mol
2. ON1O[C@@H]2C=C(CF)N=C[C@@H]2O1; reaction energy 105 ± 4 kJ/mol, barrier 196 ± 4 kJ/mol
3. ON1O[C@H]2C=CC=N[C@@]2(CF)O1; reaction energy 90 ± 4 kJ/mol, barrier 197 ± 4 kJ/mol

---

Start: Nc1ccc(-c2ccccn2)cc1.O=[N+]([O-])O
1. N[C@]12C=CC(c3ccccn3)=C[C@H]1ON(O)O2; reaction energy 100 ± 5 kJ/mol, barrier 185 ± 5 kJ/mol
2. O=NO.[NH2+]=C1C=CC(=C2C=CC=CN2[O-])C=C1; reaction energy 55 ± 5 kJ/mol, barrier 249 ± 5 kJ/mol

---

Start: C=[N+](C)[O-].Sc1ccccn1
1. CN1C[C@H]2C=CC=N[C@@]2(S)O1; reaction energy -1 ± 3 kJ/mol, barrier 118 ± 9 kJ/mol
2. CN(O)Cc1cccc(S)n1; reaction energy -97 ± 3 kJ/mol, barrier 151 ± 3 kJ/mol
3. C=NC.O=[SH]c1ccccn1; reaction energy -25 ± 3 kJ/mol, barrier 224 ± 3 kJ/mol
4. CN(CS)Oc1ccccn1; reaction energy -73 ± 3 kJ/mol, barrier 231 ± 4 kJ/mol